Computed reactions, easiest found (electronic energies, gas phase; relative to separate molecules; machine-learned potential, ±0.3 kcal/mol)

C#CC(C)(C)C.O
→ C=C(O)C(C)(C)C: energy change -29.6 kcal/mol   barrier 52.9 kcal/mol
→ CC(C)(C)/C=C/O: energy change -26.0 kcal/mol   barrier 56.6 kcal/mol